Addition, calculated barrier and reaction energy (gas phase, electronic energies; relative to separate molecules; closed-shell steps only)

barrier, reaction energy in eV
C=C(O)CCP.O=C1[C@@H]2[C@H](S)[C@H]12 → O=C(CCP)C[C@@]1(O)[C@@H]2[C@H](S)[C@@H]21: 0.88 ± 0.04, -1.18 ± 0.04
N.O=C(Cl)Cc1ccncc1 → NC(O)(Cl)Cc1ccncc1: 1.32 ± 0.03, -0.31 ± 0.03
O=C(Cl)Cc1ccncc1.O=COO → O=COOC(O)(Cl)Cc1ccncc1: 1.76 ± 0.04, -0.23 ± 0.04
CP(C)CC(=O)Cl.[SiH4] → CP(C)CC(Cl)O[SiH3]: 1.78 ± 0.02, -1.41 ± 0.02
C#N.C=CCC(=O)Cl → C=NC/C=C/C(=O)Cl: 1.84 ± 0.02, -0.13 ± 0.02
O=C(Cl)CCCl.P → OC(P)(Cl)CCCl: 1.88 ± 0.02, -0.24 ± 0.02
O=C(Cl)CC(F)F.O=CO → OC(O)O/C(Cl)=C/C(F)F: 1.92 ± 0.03, 0.87 ± 0.03
Br.O=C(Cl)Cc1ccc(C(F)(F)F)cc1 → O=C(Cl)CC1=CC=C(C(F)(F)F)CC1Br: 1.98 ± 0.05, 0.37 ± 0.05
N#CCCC(=O)Cl.NO → N=C(CCC(=O)Cl)ON: 2.15 ± 0.03, -0.59 ± 0.03
C=C(C)CC(=O)Cl.CS → CSCC(C)CC(=O)Cl: 2.16 ± 0.03, -0.94 ± 0.03
Cl.O=C(Cl)Cc1ccc(Cl)cc1 → O=C(Cl)CC1(Cl)C=CC(Cl)=CC1: 2.19 ± 0.04, 0.73 ± 0.04
O=C(Cl)CC(F)F.Oc1ccccc1 → OC1=CCC(O/C(Cl)=C\C(F)F)C=C1: 2.47 ± 0.04, 1.55 ± 0.04
C=CC(=C)C.CC(=O)NCC(=O)Cl → C=CC(C)CN(CC(=O)Cl)C(C)=O: 3.16 ± 0.04, -0.58 ± 0.04
C=C/C=C/OC.CC(C)CC(=O)Cl → C=CCC(OC)C(C)(C)CC(=O)Cl: 3.97 ± 0.04, -0.66 ± 0.04
O=C(Cl)CC1CCC1.O=CO → O=C(Cl)C[C@@H]1CC[C@@H]1OCO: 4.46 ± 0.04, 0.41 ± 0.03